Calculated reaction energies (gas phase, no zero-point energy; products apart; closed-shell steps only)

reactant: FC/[CH:1]=C1\NC\C1=C\[SH:2]
product: FC[CH2:1]C1=C(C=[S:2])CN1
bonds: broken S2–H3; formed C1–H3
reaction energy: -5.8 ± 0.6 kcal/mol

reactant: FC/C=C1/C(=C\[SH:2])C[NH:1]1
product: FC/C=C1/C(=C\[S-:2])C[NH2+:1]1
bonds: broken S2–H3; formed N1–H3
reaction energy: 23.1 ± 0.6 kcal/mol

reactant: FC/[CH:1]=[C:2]1/C(=C\S)C[NH:3]1
product: FC[C@@H:1]1[C@@H:2]2/C(=C\S)C[N:3]12
bonds: broken N3–H4; formed C1–N3, C2–H4
reaction energy: 18.1 ± 0.6 kcal/mol

reactant: CCON(C)C[C:2](=C=[CH2:1])[O:3][CH3:4]
product: CCON(C)C[C:2]#C[CH3:1].[O:3]=[CH2:4]
bonds: broken C2–O3, C4–H5; formed C1–H5
reaction energy: 9.2 ± 0.8 kcal/mol

reactant: C=C=C(OC)[CH2:1][N:2](C)[O:3]CC
product: C=C=C(OC)/[CH:1]=[N:2]/C.CC[OH:3]
bonds: broken C1–H4, N2–O3; formed O3–H4
reaction energy: -19.1 ± 0.8 kcal/mol

reactant: C=C=C(CN(C)[O:1][CH2:2][CH3:3])OC
product: C=C=C(CN(C)[OH:1])OC.[CH2:2]=[CH2:3]
bonds: broken O1–C2, C3–H4; formed O1–H4
reaction energy: 19.6 ± 0.8 kcal/mol

reactant: C=C=[C:1](OC)[CH2:2][N:3](C)[O:4]CC
product: C=C=[C:1](OC)[N:3](C)[CH2:2][O:4]CC
bonds: broken C1–C2, N3–O4; formed C1–N3, C2–O4
reaction energy: -29.4 ± 0.8 kcal/mol

reactant: C=C([SiH3])C[C:1]1([Cl:2])SC[CH2:3]1
product: C=C([SiH3])C[C:1]1=[CH:3]CS1.[ClH:2]
bonds: broken C1–Cl2, C3–H4; formed Cl2–H4
reaction energy: 18.4 ± 0.6 kcal/mol

reactant: C=C([SiH3])[CH2:1][C:2]1(Cl)CC[S:3]1
product: C=C([SiH3])/[CH:1]=[C:2](/Cl)CC[SH:3]
bonds: broken C1–H4, C2–S3; formed S3–H4
reaction energy: 1.1 ± 0.6 kcal/mol

reactant: C=C([SiH3])C[C:1]1(Cl)[CH2:2][CH2:3][S:4]1
product: C=C([SiH3])C[C:1](Cl)=[CH2:2].[CH2:3]=[S:4]
bonds: broken C1–S4, C2–C3
reaction energy: 30.5 ± 0.6 kcal/mol

reactant: C=C([SiH3])C[C:1]1(Cl)[CH2:2][CH2:3][S:4]1
product: C=C([SiH3])C[C:1](Cl)=[S:4].[CH2:2]=[CH2:3]
bonds: broken C1–C2, C3–S4
reaction energy: 25.8 ± 0.6 kcal/mol

reactant: CC(C)[CH:2]([NH:1]C)[N:3](C)O
product: CC(C)/[CH:2]=[N:1]/C.C[NH:3]O
bonds: broken N1–H4, C2–N3; formed N3–H4
reaction energy: 13.8 ± 0.6 kcal/mol

reactant: CN[CH:1](C(C)C)[N:2](C)[OH:3]
product: CN/[C:1](C(C)C)=[N:2]/C.[OH2:3]
bonds: broken C1–H4, N2–O3; formed O3–H4
reaction energy: -34.3 ± 0.6 kcal/mol

reactant: CN[CH:1](C(C)C)[N:2](C)O
product: CN[C:1]C(C)C.C[NH:2]O
bonds: broken C1–N2, C1–H3; formed N2–H3
reaction energy: 49.5 ± 0.6 kcal/mol

reactant: CN(O)[CH:2]([NH:1]C)[CH:3](C)C
product: CN(O)[CH:2]=[C:3](C)C.C[NH2:1]
bonds: broken N1–C2, C3–H4; formed N1–H4
reaction energy: 17.4 ± 0.6 kcal/mol

reactant: CN(O)[CH:2]([NH:1]C)[CH:3](C)C
product: CN(O)/[CH:2]=[N:1]/C.C[CH2:3]C
bonds: broken N1–H4, C2–C3; formed C3–H4
reaction energy: 9.1 ± 0.6 kcal/mol

reactant: CN(O)[CH:2]([NH:1]C)[CH:3](C)C
product: CN(O)/[CH:2]=[N:1]\C.C[CH2:3]C
bonds: broken N1–H4, C2–C3; formed C3–H4
reaction energy: 16.0 ± 0.6 kcal/mol

reactant: CS[C:1]#C/N=C(/C)[OH:2]
product: CS[CH:1]=C=NC(C)=[O:2]
bonds: broken O2–H3; formed C1–H3
reaction energy: -8.2 ± 0.6 kcal/mol

reactant: C/C(O)=N/[C:3]#C[S:2][CH3:1]
product: C/C(O)=N/[C:3](=C=[S:2])[CH3:1]
bonds: broken C1–S2; formed C1–C3
reaction energy: -12.1 ± 0.6 kcal/mol

reactant: CSC#C/[N:1]=C(\O)[CH3:2]
product: CSC#C[NH:1]C(O)=[CH2:2]
bonds: broken C2–H3; formed N1–H3
reaction energy: 16.4 ± 0.6 kcal/mol

reactant: CN(/C=C\Br)/[N:3]=[C:1](\C)C[OH:2]
product: CN(/C=C\Br)[NH:3][C:1]1(C)C[O:2]1
bonds: broken O2–H4; formed C1–O2, N3–H4
reaction energy: 18.1 ± 0.7 kcal/mol

reactant: CN(/C=C\Br)/N=[C:1](\C)[CH2:2][OH:3]
product: CN(/C=C\Br)/N=[CH:1]\C.[CH2:2]=[O:3]
bonds: broken C1–C2, O3–H4; formed C1–H4
reaction energy: 24.4 ± 0.7 kcal/mol

reactant: C[CH:3]([C:2](O)([SiH3])C(N)=[CH2:1])[CH3:4]
product: C[CH:3]=[CH2:4].N/C([CH3:1])=[C:2](/O)[SiH3]
bonds: broken C2–C3, C4–H5; formed C1–H5
reaction energy: 21.4 ± 0.6 kcal/mol

reactant: C=C(N)[C:1]([SiH3])([OH:2])[CH:3](C)C
product: C=C(N)[C:1]([SiH3])=[C:3](C)C.[OH2:2]
bonds: broken C1–O2, C3–H4; formed O2–H4
reaction energy: 5.7 ± 0.6 kcal/mol

reactant: C=C(N)[C:1]([SiH3])([OH:2])[CH:3](C)C
product: C=C(N)[C:1]([SiH3])=[O:2].C[CH2:3]C
bonds: broken C1–C3, O2–H4; formed C3–H4
reaction energy: 9.5 ± 0.6 kcal/mol

reactant: C=NC(=C)[C:1]1([OH:2])C(=[O:3])[C:4]1(C)C
product: C=NC(=C)[C:1](C([OH:3])=[C:4](C)C)=[O:2]
bonds: broken C1–C4, O2–H5; formed O3–H5
reaction energy: -29.4 ± 0.8 kcal/mol

reactant: CC1(C)C(=O)C1(O)C(N=[CH2:1])=[CH2:2]
product: CC1(C)C(=O)C1(O)C1=N[CH2:1][CH2:2]1
bonds: formed C1–C2
reaction energy: 0.7 ± 0.8 kcal/mol

reactant: CCO[C:1](F)([SH:2])[O:3]/C(F)=[CH:4]/Br
product: CCO[C:1](F)=[S:2].FC(=[O:3])[CH2:4]Br
bonds: broken C1–O3, S2–H5; formed C4–H5
reaction energy: -21.0 ± 0.8 kcal/mol

reactant: CCO[C:1](O/C(F)=C/Br)([F:2])[SH:3]
product: CCO[C:1](O/C(F)=C/Br)=[S:3].[FH:2]
bonds: broken C1–F2, S3–H4; formed F2–H4
reaction energy: -0.8 ± 0.8 kcal/mol

reactant: CCO[C:1](F)([SH:2])[O:3]/C(F)=C/Br
product: CCO[C:1](F)=[S:2].F/C(=C\Br)[OH:3]
bonds: broken C1–O3, S2–H4; formed O3–H4
reaction energy: 2.6 ± 0.8 kcal/mol

reactant: CCO[C:1](S)([F:2])[O:3]/[C:4](F)=C/Br
product: CCO[C:1](S)=[O:3].F[C:4](=CBr)[F:2]
bonds: broken C1–F2, O3–C4; formed F2–C4
reaction energy: -7.0 ± 0.8 kcal/mol

reactant: CC(=O)C(C(O)=[C:2]=O)=[CH2:1]
product: CC(=O)C1=C(O)[C:2](=O)[CH2:1]1
bonds: formed C1–C2
reaction energy: -12.0 ± 0.4 kcal/mol

reactant: C[C:2](C(C(O)=[C:4]=O)=[CH2:1])=[O:3]
product: C[C:2]12C(=C(O)[C:4](=O)[O:3]1)[CH2:1]2
bonds: formed C1–C2, O3–C4
reaction energy: 18.3 ± 0.4 kcal/mol

reactant: C=C(C([CH3:1])=[O:2])[C:3](O)=[C:4]=O
product: C=C1C(=[CH2:1])[O:2][C:4](=O)[CH:3]1O
bonds: broken C1–H5; formed O2–C4, C3–H5
reaction energy: -17.9 ± 0.4 kcal/mol

reactant: CC1=C[C@@H:1]([C@H](F)CO)[CH2:2]1
product: CC(/C=[CH:1]/C(F)CO)=[CH2:2]
bonds: broken C1–C2
reaction energy: -9.3 ± 0.6 kcal/mol

reactant: CC1=C[C@@H:1]([C@H](F)CO)[CH2:2]1
product: CC(/C=[CH:1]\C(F)CO)=[CH2:2]
bonds: broken C1–C2
reaction energy: -5.6 ± 0.6 kcal/mol

reactant: C[C:1]1=[CH:2][C@@H]([C@H](F)C[OH:3])C1
product: C[C@:1]12C[C@H]([C@H](F)C[O:3]1)[CH2:2]2
bonds: broken O3–H4; formed C1–O3, C2–H4
reaction energy: -11.2 ± 0.6 kcal/mol

reactant: CC1=C[C@@H]([C@H:1]([F:2])[CH2:3]O)C1
product: CC1=CC(/[CH:1]=[CH:3]/O)C1.[FH:2]
bonds: broken C1–F2, C3–H4; formed F2–H4
reaction energy: 11.7 ± 0.6 kcal/mol

reactant: CC[SiH2:5][CH:4](O)[C:2]([BH2:1])=[CH2:3]
product: CC[Si@H:5]1[C@:2]([BH3-:1])([CH:4]=[OH+])[CH2:3]1
bonds: broken C4–Si5, Si5–H6; formed B1–H6, C2–Si5, C3–Si5
reaction energy: 20.6 ± 0.6 kcal/mol

reactant: CC[SiH2]C(O)[C:2]([BH2:1])=[CH2:3]
product: CC[SiH2][C@H](O)[C@H:2]1[BH:1][CH2:3]1
bonds: broken B1–H4; formed B1–C3, C2–H4
reaction energy: 15.0 ± 0.6 kcal/mol

reactant: BC(=C)[CH:1]([OH:2])[SiH2:3]CC
product: BC(=C)[CH2:1][SiH:3](CC)[OH:2]
bonds: broken C1–O2, Si3–H4; formed C1–H4, O2–Si3
reaction energy: -46.7 ± 0.6 kcal/mol

reactant: B[C:1](C(O)[SiH2]C[CH3:3])=[CH2:2]
product: B[C@@H:1]1[C@@H](O)[SiH2]C[CH2:3][CH2:2]1
bonds: broken C3–H4; formed C1–H4, C2–C3
reaction energy: -11.5 ± 0.6 kcal/mol